Computed reactant, transition state and product (gas phase, electronic energies; ±2 kcal/mol)

C/N=C/C#C/N=C(\CO)N=O → C/N=C/C1=C=NC(N=O)CO1

Start (Å)
C -1.927 2.220 -2.663
N -1.290 1.368 -1.681
C -0.147 1.743 -1.259
C 0.553 0.978 -0.276
C 1.164 0.349 0.562
N 1.890 -0.272 1.495
C 1.481 -1.390 1.971
C 0.244 -2.152 1.566
O 0.157 -2.339 0.173
N 2.382 -1.882 3.015
O 1.999 -2.914 3.523
H -1.323 3.089 -2.940
H -2.140 1.627 -3.552
H -2.882 2.555 -2.264
H 0.342 2.651 -1.620
H -0.627 -1.618 1.962
H 0.274 -3.133 2.027
H -0.064 -1.499 -0.239

Saddle point (Å), 78.9 kcal/mol above the start
C -1.477 0.853 -3.168
N -1.204 0.410 -1.816
C -0.245 0.992 -1.211
C 0.154 0.647 0.125
C 1.169 1.135 0.893
N 1.366 0.721 2.096
C 1.057 -0.615 2.309
C 0.533 -1.398 1.141
O -0.557 -0.403 0.790
N 1.458 -1.187 3.537
O 1.296 -2.401 3.579
H -0.812 1.655 -3.503
H -1.382 0.004 -3.843
H -2.509 1.196 -3.225
H 0.355 1.792 -1.656
H 0.030 -2.306 1.453
H 1.163 -1.528 0.267
H -0.310 -0.186 2.034

Product (Å), 9.7 kcal/mol from the start
C -0.116 0.493 -3.478
N -0.498 0.146 -2.126
C -0.008 0.863 -1.196
C -0.285 0.598 0.196
C 0.119 1.339 1.276
N 0.232 1.014 2.482
C 0.411 -0.442 2.466
C -0.835 -1.021 1.788
O -1.162 -0.377 0.544
N 1.647 -0.794 1.665
O 1.820 -1.984 1.609
H 0.575 1.341 -3.531
H 0.341 -0.375 -3.949
H -1.016 0.730 -4.045
H 0.659 1.712 -1.375
H -1.697 -0.925 2.446
H -0.641 -2.070 1.568
H 0.539 -0.865 3.460

Bond lengths, start to saddle to product (Å; atoms in order): O9-H18 0.96, 1.29, 3.41; C4-O9 3.37, 1.43, 1.36; C7-H18 2.70, 1.46, 1.09